Isomers, calculated energies in kcal/mol (gas phase, electronic energies; best shapes found; from a machine-learned potential, ±0.6 kcal/mol)

CC(C=[OH+])c1ccccc1  0
C[C+](CO)c1ccccc1  2
C=C(C[OH2+])c1ccccc1  13
C/C(=C/[OH2+])c1ccccc1  14

O=C1C=NC=NSC1  0
C1=NC=NSC12CO2  18
[O-]/C=C1\C=NC=N[SH+]1  22
OCC1=C=NC=NS1  31
[C]1N=CC2(CO2)SN1  59
C1=NC=C2OCN1S2  70

CBN(CC(C)O)C(C)=O  0
C[BH2-][NH+](CC(C)=O)C(C)=O  29
C[BH2-][NH+]1C=C(C)OC1(C)O  38

C=CC[C@@H]1C=C[C@@H](O)O1  0
C=CCC(O)/C=C\C=O  6
C=CC/C(O)=C\C=C/O  7
C=CCC(C=O)/C=C/O  8
C=CC[C@@H]1O[C@H]1/C=C\O  20
C=C[C@@H]1[C@H](O)[C@H]1/C=C\O  23

CCC(=O)C(C)(N)F  0
C=C(OC)C(C)(N)F  20
CO[C@@]1(C)C[C@]1(N)F  37

CC(C)(C=O)/C=C/C(=O)O  0
C=C(C)C(O)/C=C/C(=O)O  10
C=C(C)[C@@]1(O)C[C@@H]1C(=O)O  12

O=C1CCOC(CO)C1  0
O=C1CCOC1CCO  4
O=C(/C=C/CO)CCO  12
OC/C=C(O)/C=C/CO  20
O=C(CCO)CC1CO1  26
OCC=C=C(O)CCO  40

O=C(/C=C/C(O)OC(F)(F)F)CO  0
O=C1CO[C@@H]1C[C@@H](O)OC(F)(F)F  9
O/C=C(O)\C=C\C(O)OC(F)(F)F  11
O=C(CO)C[C@@H]1O[C@H]1OC(F)(F)F  14
O[C@@H](/C=C/[C@@]1(O)CO1)OC(F)(F)F  21
OCC(O)=C=CC(O)OC(F)(F)F  27

N=C(F)C[Si](O)(F)S  0
N/C(F)=C\[Si](O)(F)S  4
[NH2+]=C(F)C[Si](O)(F)[S-]  9
[NH2+]=C(F)C[Si]([O-])(F)S  32
N/C(F)=C\[Si]([O-])(F)[SH2+]  45

N[C@@H]1CC[C@H](CCl)C1  0
C=CC(N)CCCCl  18
C[C@@H]1N[C@H]1CCCCl  24
C[C@@H]1N[C@@H]1CCCCl  26